Calculated reactions (electronic energies, gas phase; machine-learned potential, ±3 kJ/mol)

NC#CC(/C=C\[CH2:2]N)=[O:1] → NC#C/C(=C/C=[CH:2]/N)[OH:1] ([1,5] hydrogen shift): broken C2-H3; formed O1-H3; ΔE = -1 kJ/mol   barrier 130 kJ/mol

NC/C=C\C(C#C[NH2:1])=[O:2] → NC/C=C\C(=C=C=[NH:1])[OH:2] ([1,5] hydrogen shift): broken N1-H3; formed O2-H3; ΔE = 28 kJ/mol   barrier 190 kJ/mol

NC/[CH:4]=[CH:3]\C(=O)[C:2]#C[NH2:1] → NC[CH2:4][CH:3]1C(=O)[C:2]1=C=[NH:1] (rearrangement): broken N1-H5; formed C2-C3, C4-H5; ΔE = 64 kJ/mol   barrier 225 kJ/mol

NC#CC(=O)/[CH:1]=[CH:2]\C[NH2:3] → NC#CC(=O)[CH2:1][CH:2]1C[NH:3]1 (rearrangement): broken N3-H4; formed C1-H4, C2-N3; ΔE = 43 kJ/mol   barrier 272 kJ/mol